Loss of carbon dioxide: 6 computed examples (gas phase, electronic energies; products apart, ions in contact; closed-shell steps only)

reaction energy in kcal/mol
N#CC1(C(=O)O)CC1=O → N#CC1=C(O)C1.O=C=O: 11.2 ± 0.6
C[Si](C)(C)C(O)CCC(=O)O → CCC(O)[Si](C)(C)C.O=C=O: -3.4 ± 0.8
N#CC1(C(=O)O)CC1=O → N=C=C1CC1=O.O=C=O: 20.3 ± 0.6
CN1C(=O)OC1S → CNC=S.O=C=O: -25.0 ± 0.5
C/[O+]=C(\C)CC(=O)O → C[O+]=C(C)C.O=C=O: -15.3 ± 0.3
C/C(Cl)=C(/C)NCC(=O)O → CN/C(C)=C(\C)Cl.O=C=O: -4.2 ± 0.7